Calculated relative energies of isomers, kcal/mol (gas phase, electronic energies; best shapes found; ±0.6 kcal/mol)

FC1=C=NC(F)=[SiH]CC1  0.0
C=C/[SiH]=C(\F)N=C=CF  8.5
FC#C[N+]1=C(F)CC[SiH-]1  8.8
FC#C/N=C(\F)[SiH]1CC1  11.2
FC#CNC(F)=[Si]1CC1  41.5